Calculated barriers (electronic energies, gas phase; relative to separate molecules; closed-shell steps only; machine-learned potential, ±2 kcal/mol)

**C=C(O)C(N)=O.CC(C)(N)N=N**
1. CC(C)(N)NNC1(N)OCC1=O; barrier 81.1 kcal/mol